Calculated reactions, lowest barriers found (electronic energies, gas phase; relative to separate molecules)

reaction, reaction energy, barrier (kcal/mol)
C=P.CSC1=CC1>>CPC1C=C1SC,-30 ± 1,9 ± 1
C=P.CSC1=CC1>>C=P[C@@H]1C[C@H]1SC,-51 ± 1,15 ± 1
C=P.CSC1=CC1>>CS[C@@]12CP[C@@H]1C2,-54 ± 1,33 ± 2
COCC1=CC1.P>>COCC1(P)CC1,-52 ± 1,36 ± 1
COCC1=CC1.P>>C=CC(P)COC,-55 ± 1,38 ± 2
C[Si](C)(C)C1=CC1.P>>C[Si](C)(C)[C@@H]1C[C@H]1P,-46 ± 1,36 ± 1
CC(C)C1=CC1.P>>CC(C)C1(P)CC1,-50 ± 1,35 ± 1
CC(C)C1=CC1.P>>C=CC(P)C(C)C,-53 ± 1,53 ± 1
N#Cc1ccc(C2=CC2)cc1.P>>N#Cc1ccc(C23CC2[PH3]3)cc1,15 ± 1,33 ± 1
NC(=O)C1=CC1.O=P(O)(O)O>>N/C(O)=C1\CC1OP(=O)(O)O,-13 ± 1,16 ± 1
NC(=O)C1=CC1.O=P(O)(O)O>>NP(O)(O)(O)OC1CC1=C=O,18 ± 1,52 ± 1
C1=CC1.O=P(O)(O)O>>O=P(O)(O)OC1CC1,-40 ± 1,19 ± 1
C1=CC1.O=P(O)(O)O>>OP(O)(O)(O)C1C=C1,23 ± 1,54 ± 1
C1=CC1.O=P(O)(O)O>>O[PH](O)(O)OC1C=C1,32 ± 1,62 ± 1
CS(=O)(=O)C1=CC1.c1ccncc1>>C=C(Cc1ccccn1)S(C)(=O)=O,-64 ± 1,33 ± 1